Loss of water, calculated (gas phase, electronic energies; products apart, ions in contact; closed-shell steps only; ±2 kJ/mol)

barrier, reaction energy in kJ/mol
- C=CC([SiH3])CO → C=CC(=C)[SiH3].O: 266, 33
- O[C@H]1CC=C(F)[C@@H]1Br → FC1=CC=CC1Br.O: 298, 58
- N=C(N)CC(O)=C1CC1 → N=C(N)C=C=C1CC1.O: 334, 112
- C=C[C@]1(O)C[C@@H](O)OC1=O → C=CC1(O)C=COC1=O.O: 315, 97
- [NH2+]=C(O)CO → O.[NH2+]=C1CO1: 256, 176
- C=C=C=C[C@H](S)[C@@H](C)O → C=C=C=CC(S)C=C.O: 303, 71
- C=C(C)C(O)(F)CN → C=C(C)/C(F)=C/N.O: 344, 72
- OC(P)=C=C=CCCl → O.P=C=C=C=CCCl: 255, 62
- CC/C(N)=C(/O)C(C)Br → CCC(N)=C=C(C)Br.O: 358, 122
- N/C=N\C(O)CO → N=C/N=C\CO.O: 158, 95
- C/C(S)=C(\C)CO → C=C(C)C(=C)S.O: 332, 40
- C=C[C@](C)(O)[C@H](N)O → C=CC(C)(O)C=N.O: 250, 57
- N/C=N\C(O)CO → N=C/N=C/CO.O: 150, 99
- C=C(CO)NC(=O)O → C=C(CO)N=C=O.O: 245, 98
- C[C@]1(O)[C@H]2CC[C@@H]1NS2 → C=C1[C@H]2CC[C@@H]1NS2.O: 298, 74